Easiest reactions found, calculated (gas phase, electronic energies; relative to separate molecules; products apart, ions in contact; machine-learned potential)

Reactant: C=C(O)CC(O)/N=N/S
Product: C=C(O)CC(O)NN=S
Barrier: 33.0 ± 0.7 kcal/mol
Reaction energy: +1.6 ± 0.6 kcal/mol

Reactant: C=C(O)CC(O)/N=N/S
Product: C=C(O)CC=[OH+].N#N.[SH-]
Barrier: 33.4 ± 2.1 kcal/mol
Reaction energy: +21.9 ± 2.1 kcal/mol

Reactant: C=C(O)CC(O)/N=N/S
Product: O=C1CC(O)NN(S)C1
Barrier: 38.9 ± 0.6 kcal/mol
Reaction energy: -8.4 ± 0.7 kcal/mol

Reactant: C=C(O)CC(O)/N=N/S
Product: O=C1CC(O)N(NS)C1
Barrier: 41.0 ± 0.6 kcal/mol
Reaction energy: -10.2 ± 0.6 kcal/mol

Reactant: C=C(O)CC(O)/N=N/S
Product: C=C(O)CN(S)/N=C/O
Barrier: 46.4 ± 0.6 kcal/mol
Reaction energy: +7.8 ± 0.6 kcal/mol

Reactant: C=C(O)CC(O)/N=N/S
Product: CC(=O)CC(O)/N=N/S
Barrier: 59.6 ± 0.7 kcal/mol
Reaction energy: -9.6 ± 0.6 kcal/mol

Reactant: C=C(O)CC(O)/N=N/S
Product: CC1(O)CC(O)=NN1S
Barrier: 59.8 ± 0.7 kcal/mol
Reaction energy: -22.8 ± 0.6 kcal/mol

Reactant: C=C(O)CC(O)/N=N/S
Product: C=C(O)C/C(O)=N\NS
Barrier: 68.6 ± 0.6 kcal/mol
Reaction energy: -2.1 ± 0.6 kcal/mol

---

Reactant: C=CC(=C)OCl.CC(=O)C1N=N1
Product: C=C(OC(C)C(=C)OCl)C1N=N1
Barrier: 41.7 ± 0.8 kcal/mol
Reaction energy: -2.6 ± 0.8 kcal/mol

Reactant: C=CC(=C)OCl.CC(=O)C1N=N1
Product: C=C=C(CC(C)(O)C1N=N1)OCl
Barrier: 42.5 ± 0.8 kcal/mol
Reaction energy: +6.5 ± 0.8 kcal/mol

Reactant: C=CC(=C)OCl.CC(=O)C1N=N1
Product: C=CC(C)(OCl)N1N=C1C(C)=O
Barrier: 47.7 ± 0.8 kcal/mol
Reaction energy: +0.9 ± 0.8 kcal/mol

Reactant: C=CC(=C)OCl.CC(=O)C1N=N1
Product: C=CC(COC(=C)C1N=N1)OCl
Barrier: 49.2 ± 0.8 kcal/mol
Reaction energy: +1.6 ± 0.8 kcal/mol

---

Reactant: CCN1C[SiH]1C
Product: C=[N+](CC)[SiH-]C
Barrier: 36.5 ± 2.0 kcal/mol
Reaction energy: +19.1 ± 0.4 kcal/mol

Reactant: CCN1C[SiH]1C
Product: C/C=N/[SiH](C)C
Barrier: 53.4 ± 2.0 kcal/mol
Reaction energy: -34.3 ± 0.4 kcal/mol

Reactant: CCN1C[SiH]1C
Product: C/C=N\C[SiH2]C
Barrier: 53.6 ± 0.4 kcal/mol
Reaction energy: -3.9 ± 0.4 kcal/mol

Reactant: CCN1C[SiH]1C
Product: C/C=N/C[SiH2]C
Barrier: 57.2 ± 0.4 kcal/mol
Reaction energy: -7.1 ± 0.4 kcal/mol

Reactant: CCN1C[SiH]1C
Product: C=C.C[SiH]1CN1
Barrier: 73.1 ± 0.4 kcal/mol
Reaction energy: +21.4 ± 0.4 kcal/mol